[R]C1C=CC2=CC=CC21 ([1,5] hydrogen shift): calculated barriers against R (electronic energies, gas phase; lowest routes found; ±3 kJ/mol)

R = silyl: [SiH3][C@@H]1C=CC2=CC=C[C@H]21 → [SiH3]C1C=CC2=C1CC=C2

barrier relative to R = H, reaction energy (kJ/mol)
trimethylsilyl: -14, -37
silyl: -11, -35
hydroxymethyl: -2, -10
dihydroxyboryl: -2, -24
methylsulfinyl: -1, -14
carboxy: 0, -7
H: 0, -13
formyl: 1, -15
methoxymethyl: 3, -11
mercapto: 3, -9
ethyl: 3, -8
2-furyl: 4, -7
chloromethyl: 5, -9
methylthio: 6, -14
cyano: 8, -6
amino: 11, 1
fluoro: 19, 13
(R = H: 117 kJ/mol)